Calculated reaction path (electronic energies, gas phase; ±0.02 eV)

C[C@H]1C[C@@H](O)OC1=S → CC(CC=O)C(=O)S

Reactant (Å):
C -0.1 -1.8 1.1
C -0.4 -0.3 0.7
C 0.8 0.5 0.2
C 0.2 1.5 -0.7
O 1.0 2.1 -1.7
O -0.9 0.8 -1.3
C -1.3 -0.2 -0.6
S -2.5 -1.2 -1.0
H -1.0 -2.3 1.3
H 0.6 -1.7 2.0
H 0.5 -2.3 0.3
H -0.9 0.2 1.5
H 1.5 -0.1 -0.4
H 1.4 1.0 1.0
H -0.2 2.4 -0.1
H 1.4 1.3 -2.2

Transition state (Å), 1.83 eV above it:
C 0.1 -1.7 0.9
C -0.3 -0.3 0.8
C 0.8 0.7 0.4
C 0.5 1.5 -0.8
O 0.4 1.0 -2.0
O -1.7 1.3 -0.3
C -1.4 0.1 -0.3
S -1.6 -1.0 -1.6
H -0.7 -2.3 1.2
H 0.8 -1.8 1.7
H 0.5 -2.1 0.0
H -0.8 0.1 1.7
H 1.7 0.1 0.2
H 1.1 1.4 1.2
H 0.5 2.6 -0.8
H -0.1 0.1 -2.0

Product (Å), at +0.26 eV:
C -0.1 -1.3 1.3
C -0.3 0.0 0.6
C 1.0 0.5 -0.1
C 0.9 1.7 -0.9
O 1.5 1.9 -2.0
O -2.6 0.4 0.0
C -1.5 -0.1 -0.3
S -1.4 -0.9 -1.9
H -1.0 -1.6 1.9
H 0.7 -1.2 2.0
H 0.1 -2.1 0.6
H -0.6 0.8 1.3
H 1.4 -0.3 -0.7
H 1.7 0.7 0.7
H 0.1 2.5 -0.6
H -0.1 -1.1 -1.8

Bond lengths, start to saddle to product (Å; atoms in order): C4-O6 1.46, 2.32, 3.80; O5-H16 0.96, 1.08, 3.40; S8-H16 4.80, 1.89, 1.34